Lowest calculated barriers found (gas phase, no zero-point energy; products apart; closed-shell steps only)

reactant: C=C=C(C)N(NC)C(=C)N
product: C=C=C(C)/N=C(\C)N.C=N
barrier: 37.3 ± 0.7 kcal/mol
reaction energy: -17.6 ± 0.7 kcal/mol

reactant: C=C=C(C)N(NC)C(=C)N
product: C=C/C(C)=[N+](/NC)C(=C)[NH-]
barrier: 41.3 ± 0.8 kcal/mol
reaction energy: 9.9 ± 0.7 kcal/mol

reactant: C=C=C(C)N(NC)C(=C)N
product: C=C/C(C)=N\NC.C=C=N
barrier: 50.0 ± 0.7 kcal/mol
reaction energy: 1.5 ± 0.7 kcal/mol

reactant: C=C=C(C)N(NC)C(=C)N
product: C=C=C(C)N(NC)C(C)=N
barrier: 54.9 ± 0.7 kcal/mol
reaction energy: -9.4 ± 0.7 kcal/mol

reactant: C/C(F)=C(\F)C(C)P
product: C/C=C(/F)C(C)(F)P
barrier: 53.3 ± 0.6 kcal/mol
reaction energy: 2.7 ± 0.6 kcal/mol

reactant: C/C(F)=C(\F)C(C)P
product: C[C@@H](F)[C@@]1(F)P[C@@H]1C
barrier: 61.9 ± 2.1 kcal/mol
reaction energy: -3.0 ± 0.6 kcal/mol

reactant: C/C(F)=C(\F)C(C)P
product: CC(F)=C=C(C)P.F
barrier: 74.1 ± 0.6 kcal/mol
reaction energy: 23.6 ± 0.6 kcal/mol

reactant: C/C(F)=C(\F)C(C)P
product: C=C=C(F)C(C)P.F
barrier: 76.4 ± 0.6 kcal/mol
reaction energy: 28.3 ± 0.6 kcal/mol

reactant: C/C(F)=C(\F)C(C)P
product: C[C@@H]1P[C@](C)(F)[C@H]1F
barrier: 86.1 ± 0.6 kcal/mol
reaction energy: -10.4 ± 0.6 kcal/mol

reactant: CCC(=O)N1CCO1
product: C=NC(=O)CC.C=O
barrier: 45.3 ± 2.1 kcal/mol
reaction energy: -19.0 ± 0.6 kcal/mol

reactant: CCN(CO)C(=O)CC=S
product: C=O.CC/N=C(/O)CC=S
barrier: 30.7 ± 0.7 kcal/mol
reaction energy: 31.3 ± 0.7 kcal/mol

reactant: CCN(CO)C(=O)CC=S
product: C=O.CC/N=C(\O)CC=S
barrier: 52.9 ± 0.7 kcal/mol
reaction energy: 32.7 ± 0.7 kcal/mol

reactant: CCN(CO)C(=O)CC=S
product: CCN1CO[SH+][CH-]CC1=O
barrier: 56.2 ± 0.7 kcal/mol
reaction energy: 37.8 ± 0.7 kcal/mol

reactant: CCN(CO)C(=O)CC=S
product: CCN1C(=O)C[C@@H](S)[C@@H]1O
barrier: 57.8 ± 0.7 kcal/mol
reaction energy: -22.4 ± 0.7 kcal/mol

reactant: CCN(CO)C(=O)CC=S
product: CCN1COSCCC1=O
barrier: 65.3 ± 0.7 kcal/mol
reaction energy: -0.9 ± 0.7 kcal/mol

reactant: CCN(CO)C(=O)CC=S
product: CCN(CO)C1=CC(S)O1
barrier: 67.1 ± 0.7 kcal/mol
reaction energy: 35.2 ± 0.7 kcal/mol

reactant: CCN(CO)C(=O)CC=S
product: CCN1COC1(O)CC=S
barrier: 67.8 ± 0.7 kcal/mol
reaction energy: 28.1 ± 0.7 kcal/mol

reactant: CCN(CO)C(=O)CC=S
product: CCN(COC=S)C(C)=O
barrier: 90.1 ± 0.7 kcal/mol
reaction energy: -5.2 ± 0.7 kcal/mol

reactant: C#CC(C)(CC)C(C)(F)F
product: C=C.C=C=C(C)C(C)(F)F
barrier: 58.1 ± 0.7 kcal/mol
reaction energy: 24.4 ± 0.7 kcal/mol

reactant: C#CC(C)(CC)C(C)(F)F
product: C#CC(C)(CC)C(=C)F.F
barrier: 67.3 ± 0.7 kcal/mol
reaction energy: 23.1 ± 0.7 kcal/mol

reactant: C#CC(C)(CC)C(C)(F)F
product: C=C1[C@@H](C)[C@]1(C)C(C)(F)F
barrier: 102.2 ± 0.7 kcal/mol
reaction energy: 2.5 ± 0.7 kcal/mol

reactant: C#CC(C)(CC)C(C)(F)F
product: C=C1CC1(CC)C(C)(F)F
barrier: 103.6 ± 0.7 kcal/mol
reaction energy: 4.1 ± 0.7 kcal/mol

reactant: C=C(/N=C(\C)OC)NC
product: CNC1=NC(C)(OC)C1
barrier: 34.7 ± 0.6 kcal/mol
reaction energy: 7.1 ± 0.6 kcal/mol

reactant: C=C(/N=C(\C)OC)NC
product: C=C(/N=C(\C)NC)OC
barrier: 38.6 ± 0.6 kcal/mol
reaction energy: 2.3 ± 0.6 kcal/mol

reactant: C=C(/N=C(\C)OC)NC
product: C/N=C(C)\N=C(/C)OC
barrier: 58.1 ± 0.6 kcal/mol
reaction energy: -6.4 ± 0.6 kcal/mol

reactant: C=C(/N=C(\C)OC)NC
product: C=C=NC(C)OC.C=N
barrier: 62.0 ± 0.6 kcal/mol
reaction energy: 43.8 ± 0.6 kcal/mol